Calculated start, saddle point and product (gas phase, electronic energies; from a machine-learned potential, ±0.7 kcal/mol)

CC#C[C@@]1(C)CO[C@H](F)C1 → CC#CC1(C)C=COC1.F (loss of hydrogen fluoride)

Reactant (Å):
C 2.79 1.59 -1.60
C 1.57 1.00 -1.05
C 0.57 0.51 -0.61
C -0.67 -0.08 -0.08
C -1.88 0.49 -0.81
C -0.60 -1.61 -0.17
O 0.17 -2.00 0.96
C -0.23 -1.22 2.02
F -1.28 -1.85 2.69
C -0.75 0.10 1.46
H 2.61 2.03 -2.58
H 3.57 0.83 -1.71
H 3.18 2.37 -0.95
H -2.80 0.05 -0.41
H -1.93 1.57 -0.69
H -1.82 0.27 -1.87
H -1.60 -2.03 -0.11
H -0.09 -1.96 -1.06
H 0.58 -1.15 2.74
H -0.15 0.95 1.80
H -1.78 0.25 1.78

Transition state (Å), 52.1 kcal/mol above it:
C 1.75 1.21 -3.03
C 1.01 0.87 -1.82
C 0.39 0.59 -0.82
C -0.35 0.24 0.40
C -0.92 1.49 1.07
C -1.45 -0.79 0.09
O -0.81 -2.09 0.23
C 0.21 -1.95 0.99
F -0.72 -1.93 2.96
C 0.52 -0.60 1.34
H 2.34 0.36 -3.37
H 1.08 1.50 -3.83
H 2.43 2.04 -2.83
H -1.46 1.21 1.98
H -1.61 2.00 0.39
H -0.12 2.17 1.33
H -2.23 -0.77 0.85
H -1.86 -0.73 -0.91
H 0.74 -2.85 1.26
H 1.55 -0.34 1.50
H -0.06 -0.87 2.40

Product (Å), at +14.3 kcal/mol:
C 1.70 1.38 -3.11
C 1.00 0.94 -1.91
C 0.43 0.58 -0.91
C -0.27 0.13 0.31
C -0.83 1.34 1.07
C -1.38 -0.90 -0.02
O -0.80 -2.21 0.16
C 0.31 -2.02 0.93
F -1.04 -1.05 3.63
C 0.66 -0.75 1.13
H 2.31 0.57 -3.51
H 0.99 1.68 -3.88
H 2.35 2.23 -2.90
H -1.32 1.01 1.98
H -1.55 1.87 0.45
H -0.03 2.03 1.32
H -2.19 -0.80 0.70
H -1.75 -0.83 -1.03
H 0.78 -2.93 1.27
H 1.54 -0.41 1.63
H -0.48 -1.13 2.89

Changing bonds at start, saddle and product (Å; atoms numbered as listed): C8–F9 1.39, 2.18, 3.17; C10–H21 1.09, 1.24, 2.13; F9–H21 2.34, 1.37, 0.93